Lowest calculated barriers found (gas phase, no zero-point energy; reactants and products apart; closed-shell steps only; from a machine-learned potential)

O=CNC(O)C=O
  N=CO.O=CC=O   ΔE 126 ± 2 kJ/mol   activation energy 139 ± 2 kJ/mol
  O=CN/C(O)=C\O   ΔE 29 ± 2 kJ/mol   activation energy 193 ± 2 kJ/mol
  O=CC(O)/N=C/O   ΔE 46 ± 2 kJ/mol   activation energy 207 ± 2 kJ/mol
  O[C@H]1N=CO[C@H]1O   ΔE 23 ± 2 kJ/mol   activation energy 211 ± 2 kJ/mol
  O.O=C/C=N\C=O   ΔE 121 ± 2 kJ/mol   activation energy 226 ± 2 kJ/mol
  O.O=C/C=N/C=O   ΔE 121 ± 2 kJ/mol   activation energy 230 ± 2 kJ/mol
  N=COC(O)C=O   ΔE 69 ± 2 kJ/mol   activation energy 257 ± 2 kJ/mol
  O=C[C@H]1N[C@H](O)O1   ΔE 118 ± 2 kJ/mol   activation energy 260 ± 2 kJ/mol
  NC=O.O=CC=O   ΔE 81 ± 2 kJ/mol   activation energy 288 ± 2 kJ/mol
  O=C1OCNC1O   ΔE 1 ± 2 kJ/mol   activation energy 310 ± 2 kJ/mol
  O=C/N=C/O.[C-]#[O+].[H][H]   ΔE 140 ± 2 kJ/mol   activation energy 327 ± 2 kJ/mol
  O=C/N=C\O.[CH]O   ΔE 342 ± 2 kJ/mol   activation energy 343 ± 2 kJ/mol


COC/C=C/C(C=O)[N+](=O)[O-]
  COCC(/C=C/C=O)ON=O   ΔE -18 ± 3 kJ/mol   activation energy 164 ± 3 kJ/mol
  COC/C=C/[CH-][N+](=O)O.[C-]#[O+]   ΔE 18 ± 3 kJ/mol   activation energy 170 ± 3 kJ/mol
  COC/C=C/C=[N+](/[O-])OC=O   ΔE 15 ± 3 kJ/mol   activation energy 209 ± 3 kJ/mol
  COC/C=C/C(C=O)=[N+](\[O-])O   ΔE 1 ± 3 kJ/mol   activation energy 237 ± 3 kJ/mol
  COC/C=C/C(C=O)ON=O   ΔE 3 ± 3 kJ/mol   activation energy 246 ± 3 kJ/mol
  COCC=C=CC=O.O=NO   ΔE 92 ± 3 kJ/mol   activation energy 258 ± 3 kJ/mol


CCC(C)(O)CPN
  C=[PH2]N.CCC(C)=O   ΔE 182 ± 2 kJ/mol   activation energy 224 ± 2 kJ/mol
  C=C(CC)CPN.O   ΔE 62 ± 2 kJ/mol   activation energy 274 ± 2 kJ/mol
  CC/C(C)=C/PN.O   ΔE 64 ± 2 kJ/mol   activation energy 286 ± 2 kJ/mol
  CC/C(C)=C\PN.O   ΔE 64 ± 2 kJ/mol   activation energy 296 ± 2 kJ/mol
  CCC(C)=O.CPN   ΔE 41 ± 2 kJ/mol   activation energy 361 ± 3 kJ/mol
  C.CCC(=O)CPN   ΔE 34 ± 2 kJ/mol   activation energy 369 ± 2 kJ/mol
  CC.CC(=O)CPN   ΔE 31 ± 2 kJ/mol   activation energy 371 ± 2 kJ/mol
  CC(C)(CO)CPN   ΔE 24 ± 2 kJ/mol   activation energy 432 ± 2 kJ/mol


CN=[N+]=[N-].COCOC
  C/N=N/N(C)OCOC   ΔE 82 ± 3 kJ/mol   activation energy 403 ± 3 kJ/mol


C=C(C)SC(C)(N)NC
  C/N=C(\C)N.CC(C)=S   ΔE 21 ± 3 kJ/mol   activation energy 82 ± 3 kJ/mol


N/N=C(/F)C(=O)F
  F.N=NC(F)=C=O   ΔE 197 ± 2 kJ/mol   activation energy 178 ± 2 kJ/mol


CO.COCOCC=O
  COCOCC(O)OC   ΔE -51 ± 2 kJ/mol   activation energy 134 ± 2 kJ/mol
  COC=O.COCOC   ΔE -60 ± 2 kJ/mol   activation energy 308 ± 2 kJ/mol


O=C=NC1=C=CC(S)ON1
  C#CC(=N)N=C=O.O=CS   ΔE -198 ± 3 kJ/mol   activation energy 32 ± 3 kJ/mol
  O=C=NC(=C=CC=S)NO   ΔE -85 ± 3 kJ/mol   activation energy 167 ± 3 kJ/mol


CB1[C@H]2O[C@@]12C.NSC(O)Br
  C[B-]1(OC(Br)SN)C2[OH+]C21C   ΔE -85 ± 3 kJ/mol   activation energy -18 ± 3 kJ/mol


CC(=N)/C=N\O.COC(O)C=O
  CO[C@H](O)[C@H](O)[C@@H](N=O)C(C)=N   ΔE 2 ± 4 kJ/mol   activation energy 144 ± 4 kJ/mol
  CO[C@H](O)CO[C@@H](N=O)C(C)=N   ΔE 46 ± 4 kJ/mol   activation energy 251 ± 4 kJ/mol


CC(=O)O.COCCOCOC
  COCCOCOCC(C)(O)O   ΔE -2 ± 2 kJ/mol   activation energy 321 ± 2 kJ/mol
  COC(C)=O.COCCOCO   ΔE -4 ± 2 kJ/mol   activation energy 337 ± 2 kJ/mol
  COCOCCOCC(C)(O)O   ΔE 10 ± 2 kJ/mol   activation energy 357 ± 2 kJ/mol


COCCOCOCC1CO1
  COCCOCOCC(C)=O   ΔE -115 ± 2 kJ/mol   activation energy 262 ± 9 kJ/mol
  COCCOCOCCC=O   ΔE -92 ± 2 kJ/mol   activation energy 270 ± 9 kJ/mol
  COCCOCO/C=C/CO   ΔE -45 ± 2 kJ/mol   activation energy 276 ± 2 kJ/mol
  COCCOCOC1COC1   ΔE 5 ± 2 kJ/mol   activation energy 343 ± 2 kJ/mol